Lowest calculated barriers found (gas phase, no zero-point energy; products apart; closed-shell steps only; ±0.3 kcal/mol)

From CCC(C)CC#CO
1. C=C=CO.C=CCC; barrier 58.7 kcal/mol, ΔE = 19.4 kcal/mol
2. CCC(C)CC=C=O; barrier 60.9 kcal/mol, ΔE = -29.2 kcal/mol